Calculated relative energies of isomers, kcal/mol (gas phase, no zero-point energy; best shapes found)

| isomer | energy |
|---|---|
| CC1=C[SiH2]OC1(C=O)CBr | 0.0 |
| C=C1[C@H]2OC[C@]1(CBr)O[SiH2]2 | 22.1 ± 0.8 |
| C=C1[C@H]2[SiH2]O[C@]1(CBr)[C@H]2O | 31.5 ± 0.7 |
| C=C=C[SiH2]O/C(=C/O)CBr | 40.4 ± 0.7 |
| C[C@]12C=[SiH]O[C@@]1(CBr)CO2 | 43.5 ± 0.7 |

| isomer | energy |
|---|---|
| C/C=C(\C)C(C)C(C)=O | 0.0 |
| C=C(CC)C(C)C(C)=O | 1.5 ± 0.4 |
| C/C=C1\C[C@](C)(O)[C@@H]1C | 16.3 ± 0.4 |